Calculated reactions (gas phase, no zero-point energy; relative to separate molecules; closed-shell steps only; from a machine-learned potential)

reactant: CN=C=C(Br)P/C(C)=N/C
product: CN=C=C(Br)/P=C(\C)NC
barrier: 155 ± 3 kJ/mol

reactant: CN=C=C(Br)P/C(C)=N/C
product: C/N=C/C(Br)=P/C(C)=N/C
barrier: 200 ± 3 kJ/mol

reactant: CN=C=C(Br)P/C(C)=N/C
product: CN=C=C=[PH](Br)/C(C)=N/C
barrier: 211 ± 9 kJ/mol

reactant: CN=C=C(Br)P/C(C)=N/C
product: C=C1PC(Br)/C(=N/C)N1C
barrier: 267 ± 3 kJ/mol

---

reactant: C/C=C(\NO)NCC
product: CCNC(=N)C(C)O
barrier: 194 ± 9 kJ/mol

reactant: C/C=C(\NO)NCC
product: CCN/C(CC)=N\O
barrier: 211 ± 2 kJ/mol

reactant: C/C=C(\NO)NCC
product: C/C=C(/[N-]CC)[NH2+]O
barrier: 214 ± 2 kJ/mol

reactant: C/C=C(\NO)NCC
product: C=C.CCC(=N)NO
barrier: 224 ± 2 kJ/mol

reactant: C/C=C(\NO)NCC
product: CC/N=C(/CC)NO
barrier: 236 ± 2 kJ/mol

---

reactant: C[C@]1(Cl)CNO[C@@]1(C)N
product: CC(=N)C(C)(Cl)CNO
barrier: 240 ± 3 kJ/mol

---

reactant: CC(C)OCC(N)(O)CO
product: CC(C)OCC(=O)CO.N
barrier: 175 ± 3 kJ/mol

reactant: CC(C)OCC(N)(O)CO
product: CC(C)OCC(=N)CO.O
barrier: 237 ± 3 kJ/mol

reactant: CC(C)OCC(N)(O)CO
product: COC(C)C.NC(=O)CO
barrier: 368 ± 3 kJ/mol

---

reactant: FC(=S)N1C=C1.O=C1C=NC1Cl
product: O=C1C(Cl)=N[C@@H]1[C@H]1CN1C(F)=S
barrier: 62 ± 4 kJ/mol

reactant: FC(=S)N1C=C1.O=C1C=NC1Cl
product: O=C1C(Cl)=N[C@@H]1[C@@H]1CN1C(F)=S
barrier: 88 ± 4 kJ/mol

reactant: FC(=S)N1C=C1.O=C1C=NC1Cl
product: [O-]/C(=C/N=C\Cl)C1C=[N+]1C(F)=S
barrier: 114 ± 9 kJ/mol

reactant: FC(=S)N1C=C1.O=C1C=NC1Cl
product: O=C1C(Cl)=N[C@@H]1S[C@H](F)N1C=C1
barrier: 143 ± 4 kJ/mol

---

reactant: CN1C=CC(C)(C)CC1
product: C=CC(C)(C)C/C=N/C
barrier: 350 ± 3 kJ/mol